Lowest calculated barriers found (gas phase, electronic energies; reactants and products apart; closed-shell steps only)

# CCC(=S)C(=N)N
→ CCC1(S)NC1=N: Ea = 52 ± 1 kcal/mol   ΔE +33 ± 1 kcal/mol
→ CCC(=S)C#N.N: Ea = 62 ± 1 kcal/mol   ΔE +15 ± 1 kcal/mol
→ C=C.N=C(N)C=S: Ea = 67 ± 1 kcal/mol   ΔE +30 ± 1 kcal/mol

* * *

# CCCS(C)(=O)=O
→ C=S(=O)(O)CCC: Ea = 63 ± 1 kcal/mol   ΔE +46 ± 1 kcal/mol
→ CCC=S(C)(=O)O: Ea = 64 ± 1 kcal/mol   ΔE +49 ± 1 kcal/mol
→ C.C=CC.O=S=O: Ea = 78 ± 1 kcal/mol   ΔE +22 ± 1 kcal/mol
→ CS1(=O)(O)CCC1: Ea = 85 ± 1 kcal/mol   ΔE +61 ± 1 kcal/mol
→ C=C.C=S(C)(=O)O: Ea = 88 ± 1 kcal/mol   ΔE +73 ± 1 kcal/mol
→ C.CCC=S(=O)=O: Ea = 92 ± 2 kcal/mol   ΔE +37 ± 1 kcal/mol
→ C=S(C)(=O)OCC: Ea = 95 ± 1 kcal/mol   ΔE +54 ± 1 kcal/mol

* * *

# CCCCc1ccc(C(F)(F)F)cc1
→ C=C1C=CC(C(F)(F)F)=CC1.C=CC: Ea = 74 ± 1 kcal/mol   ΔE +55 ± 1 kcal/mol
→ CCCCC1(F)C=CC(=C(F)F)C=C1: Ea = 101 ± 1 kcal/mol   ΔE +42 ± 1 kcal/mol

* * *

# c1ccc(CCCCC2CC2)cc1
→ C/C=C/CCCCc1ccccc1: Ea = 71 ± 2 kcal/mol   ΔE -8 ± 1 kcal/mol

* * *

# O=[N+]([O-])CCCC1CC1
→ C=CCC1CC1.O=NO: Ea = 53 ± 1 kcal/mol   ΔE +21 ± 1 kcal/mol
→ O=NOCCCC1CC1: Ea = 65 ± 1 kcal/mol   ΔE +3 ± 1 kcal/mol
→ [O-]/[N+](O)=C\CCC1CC1: Ea = 67 ± 1 kcal/mol   ΔE +12 ± 1 kcal/mol
→ [O-]/[N+](O)=C/CCC1CC1: Ea = 71 ± 1 kcal/mol   ΔE +14 ± 1 kcal/mol
→ [O-][N+]12CCCC1CCO2: Ea = 74 ± 2 kcal/mol   ΔE -4 ± 1 kcal/mol
→ C1CC2CON(C1)OC2: Ea = 79 ± 2 kcal/mol   ΔE +4 ± 1 kcal/mol

* * *

# C=C=C(C)OC(=O)P
→ C=CC1(C)OC(=O)P1: Ea = 34 ± 1 kcal/mol   ΔE -24 ± 1 kcal/mol
→ C=CC(C)=O.O=C=P: Ea = 34 ± 1 kcal/mol   ΔE -10 ± 1 kcal/mol
→ CC#CCOC(=O)P: Ea = 43 ± 1 kcal/mol   ΔE -2 ± 1 kcal/mol
→ C=C1PC(=O)OC1C: Ea = 50 ± 2 kcal/mol   ΔE -34 ± 1 kcal/mol
→ C=C=C(C)OC(O)=P: Ea = 52 ± 1 kcal/mol   ΔE +18 ± 1 kcal/mol
→ C=C=C(C)O.O=C=P: Ea = 54 ± 1 kcal/mol   ΔE +16 ± 1 kcal/mol
→ CC1=C(OC(=O)P)C1: Ea = 60 ± 1 kcal/mol   ΔE +18 ± 1 kcal/mol
→ Cc1oc(=O)[pH]c1C: Ea = 66 ± 1 kcal/mol   ΔE -42 ± 1 kcal/mol

* * *

# CCC(=O)C(C)(CO)SC
→ C=O.CC/C(O)=C(\C)SC: Ea = 45 ± 1 kcal/mol   ΔE +29 ± 1 kcal/mol
→ CC[C@]1(O)OC[C@@]1(C)SC: Ea = 56 ± 1 kcal/mol   ΔE +13 ± 1 kcal/mol
→ C=O.CCC(=O)C(C)SC: Ea = 99 ± 1 kcal/mol   ΔE +22 ± 1 kcal/mol

* * *

# CB(CN)CN.FC=C=CBr
→ CB(CN)[C@H](N)[C@@H](F)/C=C/Br: Ea = 74 ± 1 kcal/mol   ΔE -44 ± 1 kcal/mol
→ NCB(CN)CC(Br)/C=C/F: Ea = 84 ± 1 kcal/mol   ΔE -43 ± 1 kcal/mol

* * *

# CC(=N)C(C)(CO)C1=NC1
→ C/C(N)=C(\C)C1=NC1.C=O: Ea = 30 ± 1 kcal/mol   ΔE +15 ± 1 kcal/mol
→ C=O.CC(=N)/C(C)=C1\CN1: Ea = 40 ± 1 kcal/mol   ΔE +22 ± 1 kcal/mol
→ C=C(N)C(C)(CO)C1=NC1: Ea = 72 ± 1 kcal/mol   ΔE +4 ± 1 kcal/mol
→ [C-]#[N+]CC(C)(CO)C(C)=N: Ea = 73 ± 1 kcal/mol   ΔE -18 ± 1 kcal/mol
→ C=O.CC(=N)C(C)C1=NC1: Ea = 96 ± 1 kcal/mol   ΔE +22 ± 1 kcal/mol
→ C.CC(C#N)(CO)C1=NC1: Ea = 100 ± 1 kcal/mol   ΔE +9 ± 1 kcal/mol

* * *

# C[SiH2]C1C(N)=C1S
→ C[SiH2]/C=C(/S)[C]N: Ea = 16 ± 1 kcal/mol   ΔE -2 ± 1 kcal/mol
→ C[SiH2][C@H]1[C@H]2S[C@@]12N: Ea = 39 ± 1 kcal/mol   ΔE -5 ± 1 kcal/mol
→ C[SiH2]CC(N)=C=S: Ea = 51 ± 1 kcal/mol   ΔE -24 ± 1 kcal/mol
→ C[SiH2]C1C(=N)C1=S.[H][H]: Ea = 59 ± 1 kcal/mol   ΔE +27 ± 1 kcal/mol

* * *

# C1SS[C@H]2C[C@@H]12.O=CONS
→ C[C@@H]1SSC[C@@H]1N(S)OC=O: Ea = 67 ± 1 kcal/mol   ΔE -25 ± 1 kcal/mol

* * *

# C=CCCCCC1CC1
→ C=CC=C.CCC1CC1: Ea = 97 ± 2 kcal/mol   ΔE +19 ± 1 kcal/mol